Computed reactant, transition state and product (gas phase, no zero-point energy; from a machine-learned potential, ±0.6 kcal/mol)

CCC(=O)c1ccncc1 → C/C=C(/O)c1ccncc1 ([1,3] hydrogen shift)

19
reactant, positions in Å
C -1.27 -0.52 0.26
C -0.76 -1.93 0.45
O -2.38 -0.21 0.63
C -0.37 0.51 -0.35
C 0.89 0.21 -0.86
C 1.65 1.24 -1.41
N 1.25 2.50 -1.48
C 0.03 2.78 -0.99
C -0.80 1.83 -0.42
C 0.14 -2.00 1.69
H -0.21 -2.25 -0.43
H -1.62 -2.57 0.57
H 1.30 -0.79 -0.84
H 2.64 1.03 -1.81
H -0.28 3.81 -1.05
H -1.77 2.09 -0.03
H -0.43 -1.73 2.58
H 0.98 -1.32 1.61
H 0.52 -3.01 1.83

19
transition state, 68 kcal/mol above the reactant
C -1.14 -0.68 0.04
C -0.72 -1.99 0.40
O -2.43 -0.62 0.06
C -0.36 0.53 -0.26
C 0.98 0.46 -0.62
C 1.65 1.64 -0.92
N 1.08 2.85 -0.88
C -0.21 2.90 -0.53
C -0.97 1.78 -0.21
C 0.58 -2.34 1.08
H -1.09 -2.71 -0.33
H -2.16 -1.75 0.64
H 1.49 -0.49 -0.69
H 2.69 1.62 -1.21
H -0.65 3.89 -0.50
H -2.01 1.87 0.08
H 0.92 -1.52 1.71
H 1.38 -2.58 0.38
H 0.44 -3.21 1.72

19
product, +11 kcal/mol relative to the reactant
C -1.08 -0.83 -0.11
C -0.61 -1.99 0.38
O -2.38 -0.67 -0.51
C -0.33 0.43 -0.25
C 1.00 0.46 -0.68
C 1.63 1.69 -0.80
N 1.05 2.86 -0.54
C -0.22 2.82 -0.15
C -0.95 1.65 0.00
C 0.75 -2.25 0.94
H -1.31 -2.82 0.40
H -2.86 -1.48 -0.31
H 1.52 -0.44 -0.93
H 2.66 1.74 -1.13
H -0.69 3.78 0.06
H -1.99 1.68 0.31
H 1.26 -1.33 1.20
H 1.38 -2.80 0.23
H 0.67 -2.86 1.84

Bond lengths, start to saddle to product (Å; atoms in order): C2–H12 1.09, 1.48, 2.41; O3–H12 2.49, 1.30, 0.96


C=C[O-].CC(=O)F → C=COC(C)([O-])F (addition)

13
reactant, positions in Å
C -1.13 0.25 -1.30
C 0.24 0.83 -1.32
O -2.09 0.65 -0.71
F -1.30 -0.70 -2.26
H 0.94 0.10 -1.73
H 0.22 1.73 -1.95
H 0.52 1.08 -0.31
C 0.33 -0.08 2.03
C 0.62 -1.12 1.19
O 0.04 -1.47 0.11
H 0.93 0.07 2.92
H -0.52 0.56 1.86
H 1.50 -1.73 1.51

13
transition state, 1 kcal/mol above the reactant
C -0.96 0.09 -1.07
C 0.30 0.85 -1.35
O -1.90 0.49 -0.44
F -1.20 -0.80 -2.10
H 1.03 0.22 -1.84
H 0.05 1.71 -1.99
H 0.70 1.21 -0.40
C 0.25 -0.04 1.96
C 0.50 -1.10 1.14
O 0.07 -1.35 -0.05
H 0.72 -0.01 2.94
H -0.45 0.74 1.70
H 1.19 -1.86 1.55

13
product, -2 kcal/mol relative to the reactant
C -0.73 -0.08 -0.88
C 0.39 0.83 -1.35
O -1.72 0.39 -0.30
F -1.06 -0.87 -2.07
H 1.15 0.28 -1.90
H -0.04 1.60 -1.99
H 0.85 1.31 -0.48
C 0.14 0.02 1.94
C 0.35 -1.03 1.13
O -0.01 -1.24 -0.14
H 0.54 -0.04 2.94
H -0.45 0.87 1.65
H 0.91 -1.88 1.52

Changing bonds at start, saddle and product (Å; atoms numbered as listed): C1–O10 2.52, 2.04, 1.56